Calculated reaction path (electronic energies, gas phase; from a machine-learned potential, ±0.7 kcal/mol)

CCO[C@]12NC[C@@]1(CC)O2 → CCOC1=[NH+]CC1([O-])CC (ring opening)

Start (Å)
C -1.75 -0.77 -2.54
C -0.27 -0.78 -2.22
O 0.21 0.53 -1.92
C 0.15 0.91 -0.63
N 0.47 2.27 -0.32
C 0.73 1.86 1.11
C 0.49 0.41 0.71
C 1.03 -0.83 1.34
C 0.45 -1.03 2.73
O -0.90 0.40 0.21
H -2.07 -1.77 -2.84
H -2.33 -0.46 -1.68
H -1.94 -0.08 -3.37
H -0.06 -1.45 -1.39
H 0.32 -1.11 -3.08
H -0.31 2.89 -0.44
H 0.01 2.25 1.83
H 1.75 2.09 1.40
H 0.79 -1.68 0.70
H 2.11 -0.75 1.38
H 0.72 -0.20 3.39
H 0.82 -1.95 3.18
H -0.64 -1.09 2.69

Saddle point (Å), 9 kcal/mol above the start
C -1.80 -0.74 -2.51
C -0.32 -0.74 -2.18
O 0.10 0.62 -1.93
C 0.30 0.95 -0.68
N 0.58 2.21 -0.28
C 0.62 1.79 1.15
C 0.28 0.34 0.66
C 1.02 -0.83 1.25
C 0.58 -1.04 2.69
O -1.08 0.24 0.46
H -2.12 -1.76 -2.74
H -2.35 -0.38 -1.65
H -2.00 -0.11 -3.37
H -0.11 -1.35 -1.31
H 0.28 -1.07 -3.02
H 0.07 3.01 -0.63
H -0.18 2.21 1.75
H 1.61 1.97 1.58
H 0.81 -1.72 0.66
H 2.10 -0.64 1.19
H 0.82 -0.17 3.30
H 1.08 -1.91 3.13
H -0.49 -1.20 2.73

Product (Å), 6 kcal/mol from the start
C -1.86 -0.66 -2.38
C -0.37 -0.75 -2.22
O 0.17 0.59 -1.97
C 0.35 0.88 -0.73
N 0.69 2.06 -0.27
C 0.38 1.77 1.14
C -0.01 0.26 0.67
C 1.02 -0.75 1.18
C 0.76 -1.04 2.65
O -1.27 -0.07 0.72
H -2.26 -1.64 -2.62
H -2.29 -0.33 -1.44
H -2.13 0.03 -3.18
H -0.09 -1.39 -1.39
H 0.14 -1.07 -3.13
H 0.83 2.92 -0.77
H -0.51 2.29 1.48
H 1.23 1.92 1.80
H 0.90 -1.67 0.61
H 2.04 -0.39 1.02
H 0.93 -0.15 3.26
H 1.42 -1.82 3.02
H -0.27 -1.35 2.79

Bond lengths, start to saddle to product (Å; atoms in order): C4–O10 1.43, 1.92, 2.37


C=C1OC(=N)C1C → C=C=O.CC=C=N (retro-[2+2] cycloaddition)

Start (Å)
C 2.06 0.95 -0.03
C 0.95 0.31 0.33
O 0.86 -0.83 1.13
C -0.52 -0.86 0.97
N -1.37 -1.67 1.39
C -0.54 0.38 0.11
C -1.06 0.23 -1.30
H 3.02 0.60 0.30
H 1.99 1.81 -0.67
H -0.94 -2.41 1.95
H -1.01 1.22 0.62
H -2.14 0.07 -1.29
H -0.59 -0.62 -1.80
H -0.85 1.13 -1.89

Saddle point (Å), 48 kcal/mol above the start
C 1.88 1.12 0.22
C 1.08 0.03 0.13
O 1.27 -1.22 0.16
C -0.91 -0.60 0.97
N -1.29 -1.25 1.85
C -0.47 0.32 -0.04
C -0.95 -0.08 -1.43
H 2.95 1.00 0.29
H 1.46 2.12 0.19
H -1.25 -1.94 2.56
H -0.79 1.33 0.25
H -2.03 -0.09 -1.52
H -0.55 -1.07 -1.67
H -0.54 0.64 -2.13

Product (Å), 24 kcal/mol from the start
C 2.19 0.27 1.14
C 1.95 -0.46 0.08
O 1.74 -1.11 -0.86
C -1.16 0.15 0.78
N -1.16 -0.36 1.90
C -1.28 0.67 -0.42
C -1.36 -0.15 -1.67
H 3.00 -0.00 1.79
H 1.61 1.16 1.30
H -0.22 -0.53 2.26
H -1.33 1.75 -0.48
H -2.29 0.04 -2.20
H -1.31 -1.21 -1.44
H -0.54 0.09 -2.35

Changing bonds at start, saddle and product (Å; atoms numbered as listed): C2–C6 1.51, 1.58, 3.46; O3–C4 1.40, 2.42, 3.57


CC(=O)CSSCc1ccco1 → CC(=O)C=S.SCc1ccco1

Start (Å)
C 1.08 -0.10 2.55
S 1.41 1.38 1.57
S -0.00 1.26 0.12
C 0.90 0.36 -1.20
C -0.22 -0.06 3.35
C -0.51 -1.31 4.13
O -0.95 0.90 3.36
C 0.09 0.38 -2.44
C -0.75 -0.52 -3.02
C -1.26 0.11 -4.20
C -0.70 1.34 -4.24
O 0.13 1.53 -3.17
H 1.92 -0.20 3.25
H 1.08 -0.98 1.91
H 1.85 0.85 -1.35
H 1.06 -0.67 -0.89
H -1.41 -1.17 4.72
H -0.64 -2.15 3.45
H 0.33 -1.56 4.78
H -0.98 -1.50 -2.64
H -1.95 -0.30 -4.92
H -0.77 2.16 -4.92

Saddle point (Å), 60 kcal/mol above the start
C 0.98 0.29 2.33
S 0.67 1.53 1.18
S -0.87 0.35 0.21
C 0.00 -0.56 -1.13
C 0.26 0.30 3.59
C 0.79 -0.64 4.65
O -0.75 0.97 3.78
C -0.39 -0.11 -2.47
C -1.20 -0.63 -3.42
C -1.19 0.29 -4.51
C -0.38 1.31 -4.14
O 0.12 1.09 -2.89
H 1.91 -0.25 2.23
H -0.28 -0.39 1.36
H 1.07 -0.45 -0.93
H -0.29 -1.61 -1.00
H -0.01 -0.86 5.36
H 1.17 -1.56 4.22
H 1.61 -0.15 5.18
H -1.73 -1.57 -3.35
H -1.72 0.20 -5.44
H -0.07 2.21 -4.62

Product (Å), 28 kcal/mol from the start
C 1.14 1.21 1.80
S 0.25 2.51 1.51
S -2.30 0.95 0.15
C -1.23 -0.43 -0.34
C 0.77 0.18 2.84
C 1.92 -0.51 3.52
O -0.39 -0.07 3.08
C -0.91 -0.35 -1.79
C -1.41 -0.98 -2.88
C -0.71 -0.44 -4.01
C 0.16 0.47 -3.51
O 0.05 0.54 -2.15
H 2.06 1.01 1.25
H -2.19 0.74 1.46
H -0.31 -0.38 0.24
H -1.73 -1.37 -0.13
H 1.54 -1.23 4.24
H 2.54 -1.02 2.78
H 2.55 0.22 4.01
H -2.18 -1.73 -2.88
H -0.83 -0.70 -5.04
H 0.89 1.12 -3.95

Changing bonds at start, saddle and product (Å; atoms numbered as listed): C1–H14 1.09, 1.73, 3.39; S2–S3 2.03, 2.17, 3.28; S3–H14 3.07, 1.49, 1.34